Loss of hydrogen, calculated (gas phase, no zero-point energy; products apart; closed-shell steps only)

reaction energy, barrier in kcal/mol
NC[SiH2]SCO | OCS[SiH]1CN1.[H][H] | +30.0 ± 0.4 | 74.0 ± 0.5
CCC(C)(CS)CCl | CCC(C)(C=S)CCl.[H][H] | +33.7 ± 0.6 | 86.5 ± 0.6
C[C@H]1CN2C[C@@](N)(C1)[C@@H](N)O2 | C[C@H]1CN2C[C@@](N)(C1)C(=N)O2.[H][H] | +20.2 ± 0.8 | 85.1 ± 0.8
C/[S+]=C1\C=C(C)[BH2-]N1C | C=[N+]1[BH-]=C(C)C=C1SC.[H][H] | +51.5 ± 0.7 | 84.7 ± 0.7
CNC(F)=C(C)C | C=C(C)/C(F)=N/C.[H][H] | +22.7 ± 0.5 | 62.1 ± 0.5
N=C=C(N)O | N#CC(N)=O.[H][H] | -18.9 ± 0.4 | 39.8 ± 0.3